Calculated relative energies of isomers, kcal/mol (gas phase, no zero-point energy; best shapes found; from a machine-learned potential, ±0.6 kcal/mol)

CC1NC(=O)NCC=C1N  0
C[C@H]1NC(=O)N2CC[C@@]12N  4
C=C/C(N)=C(/C)NC(N)=O  5
CC1N=C(O)NCC=C1N  14
CC1NC(O)=NCC=C1N  15
CC(N=C=O)/C(N)=C\CN  15

C=C1CCC(=N)C1=S  0
CCC1=C(C#N)SC1  5
N=C1CCC2=C1SC2  13
NC1=C2SCC2=CC1  18
NC1=CCC2=C1SC2  19
NC1=C2SC=C2CC1  20

CCC(C)(C)[C@H]1P[C@@H]1[SiH3]  0
CCC(C)(C)C(=P)C[SiH3]  6
CCC(C)(C)/C(P)=C/[SiH3]  7

F[C@H]1CC(=S)[C@H](F)C1  0
F[C@H]1CC=C(S)[C@@H]1F  0
FC1=C(S)CCC1F  0
F[C@H]1CCC(=S)[C@@H]1F  2